Loss of methanol, calculated (gas phase, electronic energies; products apart; closed-shell steps only; machine-learned potential, ±0.6 kcal/mol)

(reaction energy, barrier; kcal/mol)
C=C1CO[C@@](C)([C@@H](O)OC)C1 | C=C1COC(C)(C=O)C1.CO | +17.2 | 47.4
CC[Si](C)(C)OC | CC=[Si](C)C.CO | +77.2 | 76.1
CCC1=CC1(OC)SC | C/C=C1C=C\1SC.CO | +22.8 | 61.4
CO[C@@](O)(CO)[C@@H]([SiH3])C(C)C | CC(C)C([SiH3])C(=O)CO.CO | +4.7 | 44.5
CCC(C)(O)N([SiH3])OC | CCC(C)(O)N=[SiH2].CO | -0.2 | 64.7
CC[C@@H](OC)[C@H](N)Cl | C/C=C/C(N)Cl.CO | +16.9 | 79.9
C=NC(N)(OC)OCCC | C=NC(=N)OCCC.CO | +10.3 | 52.2
CO[C@@H]1CCC[C@H](F)C1 | CO.FC1CC=CCC1 | +17.0 | 73.4
CO/C(C)=C(/C)C(C)CF | C=C=C(C)C(C)CF.CO | +29.1 | 77.7
C=C(S)C(N)([SiH3])OC | C=C([S-])C(=[NH2+])[SiH3].CO | +20.7 | 24.5
COC1CCCC(=C=S)N1 | CO.S=C=C1CCCC=N1 | +14.6 | 58.1
CCC(C)(CF)OC | CC/C(C)=C/F.CO | +15.5 | 70.9